Calculated relative energies of isomers, kcal/mol (gas phase, electronic energies; best shapes found; machine-learned potential, ±0.6 kcal/mol)

| isomer | energy |
|---|---|
| COP(C)(=O)OCCO | 0 |
| COP1(C)(O)OCCO1 | 13 |
| C=P(O)(OC)OCCO | 41 |